[R]C(=O)CCC(=O)SC: calculated barriers for 6 substituents R (gas phase, electronic energies; closed-shell steps only; lowest routes found; ±3 kJ/mol)

R = cyano: CSC(=O)CCC(=O)C#N → CSC1(O)CC=C(C#N)O1

barrier, kJ/mol
CSC(=O)CCC(=O)C#N → CSC1(O)CC=C(C#N)O1: 176
CSC(=O)CCC(=O)C(F)(F)F → CSC1(O)CC=C(C(F)(F)F)O1: 180
CSC(=O)CCC(=O)[SiH3] → CSC1(O)CC=C([SiH3])O1: 186
CSC(=O)CCC=O → CSC1(O)CC=CO1: 199
C=C(C)C(=O)CCC(=O)SC → C=C(C)C1=CCC(O)(SC)O1: 210
CSC(=O)CCC(N)=O → CSC1(O)CC=C(N)O1: 233